Addition, calculated (electronic energies, gas phase; relative to separate molecules; closed-shell steps only; machine-learned potential, ±0.8 kcal/mol)

barrier, reaction energy in kcal/mol
CCO.COC(=O)/C=C\C(F)(F)F | CO/C(O)=C/C(CCO)C(F)(F)F | 60.1 | -5.1
C=CO.COC(=O)/C=C/Oc1ccccc1 | COC(=O)/C=C/OC1(CC=O)C=CC=CC1 | 46.1 | +4.2
C=C1NCON1.N=C(S)/C=C/N | C=C1NOCN1C(N)/C=C(\N)S | 10.9 | -12.3
COC(=O)/C=C/F.P | COC(=O)CC(F)P | 49.8 | -22.6
N#C/C=N/CO.NCCC(N)Cl | N#C[C@H](NCO)N[C@@H](Cl)CCN | 41.3 | -15.0
COC(=O)/C=C/c1ccncc1.S | COC(=O)C(S)Cc1ccncc1 | 51.7 | -17.1